Computed activation energies (gas phase, no zero-point energy; relative to separate molecules; ±0.8 kcal/mol)

reaction, barrier (kcal/mol)
OCPC(F)F.SCC1C[SiH2]1>>CC(CS)[SiH2]OCPC(F)F,22.5
OCPC(F)F.SCC1C[SiH2]1>>FC(F)PCO[Si@@H]1C[C@@H]1CS.[H][H],36.6
CCC(CBr)(CC=S)NC>>C=NC(CC)(CBr)CCS,31.4
CCC(CBr)(CC=S)NC>>CCCC(Br)(CC=S)NC,47.6
CCC(CBr)(CC=S)NC>>C/C=C(/CBr)NC.C=CS,49.4